Substituent effects on [R]C1CC[C+](C)C1 (hydrogen shift), calculated (gas phase, electronic energies; lowest routes found; ±0.5 kcal/mol)

R = methylthio: CSC1CC[C+](C)C1 → C/[S+]=C1\CCC(C)C1

barrier, kcal/mol
C[C+]1CCC(N)C1 → CC1CCC(=[NH2+])C1: 20
C[C+]1CCC(c2cccs2)C1 → CC1CC/C(=C2\C=CC=[S+]2)C1: 21
CSC1CC[C+](C)C1 → C/[S+]=C1\CCC(C)C1: 22
C[C+]1CCC(C2CCC2)C1 → CC1CC[C+](C2CCC2)C1: 22
C[C+]1CCC(c2ccco2)C1 → CC1CC/C(=C2\C=CC=[O+]2)C1: 23
C=C(C)C1CC[C+](C)C1 → [CH2+]/C(C)=C1/CCC(C)C1: 23
C[C+]1CCC(S)C1 → CC1CCC(=[SH+])C1: 24
C=CCC1CC[C+](C)C1 → C=CC[C+]1CCC(C)C1: 25
C[C+]1CCC(c2ccncc2)C1 → CC1CC[C+](c2ccncc2)C1: 25
COC1CC[C+](C)C1 → C/[O+]=C1/CCC(C)C1: 26
CC(=O)OC1CC[C+](C)C1 → CC(=O)/[O+]=C1\CCC(C)C1: 26
C[C+]1CCC(Cc2ccccc2)C1 → CC1CC[C+](Cc2ccccc2)C1: 26
C[C+]1CCC(CO)C1 → CC1CC[C+](CO)C1: 29
C[C+]1CCC(B(O)O)C1 → CC1CC[C+](B(O)O)C1: 29
C[C+]1CCC(CCO)C1 → CC1CC[C+](CCO)C1: 31
C[C+]1CCC(CN)C1 → CC1CC[C+](CN)C1: 32
C[C+]1CCCC1 → CC1C[CH+]CC1: 32
C[C+]1CCC(CF)C1 → CC1CC[C+](CF)C1: 33
C[C+]1CCC(Cl)C1 → CC1CC[C+](Cl)C1: 33
C[C+]1CCC(F)C1 → CC1CC[C+](F)C1: 35
C[C+]1CCC(C(F)F)C1 → CC1CC[C+](C(F)F)C1: 37